Calculated reactions (gas phase, electronic energies; closed-shell steps only; ±1 kcal/mol)

reactant: Clc1c[cH:4]c(C[SiH2][c:1]2scc[cH:2]2)c[cH:3]1
product: ClC1=C[C@H:4]2C3=C[C@@H:3]1[C@H:2]1C=CS[C@:1]12[SiH2]C3
bonds: formed C1–C4, C2–C3
barrier: 59.4 kcal/mol
reaction energy: +43.5 kcal/mol

reactant: Cl[c:3]1cc[c:2](C[SiH2:1]c2cccs2)cc1
product: Cl[C@@H:3]1C=C[C@@:2]2(C=C1)C[Si@H:1]2c1cccs1
bonds: broken Si1–H4; formed Si1–C2, C3–H4
barrier: 65.7 kcal/mol
reaction energy: +42.5 kcal/mol